Computed reactions, easiest found (gas phase, no zero-point energy; reactants and products apart; closed-shell steps only)

CN1CCC(C)(F)O1
- C=C1CCN(C)O1.F: activation energy 46.8 ± 0.6 kcal/mol; ΔE = 21.8 ± 0.6 kcal/mol
- CC1=CCN(C)O1.F: activation energy 48.7 ± 0.6 kcal/mol; ΔE = 20.2 ± 0.6 kcal/mol
- C=NCCC(C)(O)F: activation energy 55.7 ± 0.6 kcal/mol; ΔE = -28.1 ± 0.6 kcal/mol
- C=C(F)CCN(C)O: activation energy 74.0 ± 0.6 kcal/mol; ΔE = 21.2 ± 0.6 kcal/mol
- C=NOC(C)(F)CC: activation energy 84.6 ± 2.1 kcal/mol; ΔE = 3.8 ± 0.6 kcal/mol

C=CC1C=C1.N=CP1NC1=O
- C=CC1=C[C@H]1[C@@H](N)P1=[NH+]C=1[O-]: activation energy 27.8 ± 0.8 kcal/mol; ΔE = -29.6 ± 0.8 kcal/mol
- CC(OC1=NP1C=N)C1C=C1: activation energy 27.9 ± 0.8 kcal/mol; ΔE = -14.3 ± 0.8 kcal/mol

CB1CCN1C.N=C/C(Cl)=C/N
- CN1CCB1CC(N)/C(Cl)=C\N: activation energy 43.8 ± 0.8 kcal/mol; ΔE = -10.4 ± 0.8 kcal/mol
- CB1[C@H]([C@@H](N)/C(Cl)=C\N)CN1C: activation energy 45.3 ± 0.8 kcal/mol; ΔE = -13.2 ± 0.8 kcal/mol
- CB1C[C@H]([C@@H](N)/C(Cl)=C\N)N1C: activation energy 58.5 ± 2.2 kcal/mol; ΔE = -14.4 ± 0.8 kcal/mol
- CB1[C@H]([C@H](N)/C(Cl)=C/N)CN1C: activation energy 66.4 ± 2.3 kcal/mol; ΔE = -14.7 ± 0.8 kcal/mol

C=C(C#CCCC)CF
- CCC=C=C=C(C)CF: activation energy 71.8 ± 0.6 kcal/mol; ΔE = 7.6 ± 0.6 kcal/mol

ClC1=NCNCS1
- C=N.C=NC(=S)Cl: activation energy 41.3 ± 0.5 kcal/mol; ΔE = 40.3 ± 0.5 kcal/mol
- S=C=NCNCCl: activation energy 51.7 ± 0.5 kcal/mol; ΔE = -0.3 ± 0.5 kcal/mol
- ClSC1=NCNC1: activation energy 54.3 ± 0.5 kcal/mol; ΔE = 7.4 ± 0.5 kcal/mol
- C=NCNC(=S)Cl: activation energy 54.5 ± 0.5 kcal/mol; ΔE = 8.2 ± 0.5 kcal/mol
- S=CNC/N=C/Cl: activation energy 76.8 ± 0.5 kcal/mol; ΔE = 6.6 ± 0.5 kcal/mol

CC1CNC(Cl)=N1
- C=CCNC(=N)Cl: activation energy 73.1 ± 0.5 kcal/mol; ΔE = 11.3 ± 0.5 kcal/mol
- CC(C)=NC(=N)Cl: activation energy 77.5 ± 0.5 kcal/mol; ΔE = 5.5 ± 0.5 kcal/mol
- C.ClC1=NCC=N1: activation energy 82.5 ± 0.5 kcal/mol; ΔE = 17.7 ± 0.5 kcal/mol
- CC1CN=C=N1.Cl: activation energy 83.0 ± 0.5 kcal/mol; ΔE = 78.4 ± 0.5 kcal/mol
- C[C@H]1CN2[C@H](Cl)N12: activation energy 86.6 ± 2.1 kcal/mol; ΔE = 60.1 ± 0.5 kcal/mol
- CC1C=NC(Cl)=N1.[H][H]: activation energy 100.4 ± 0.5 kcal/mol; ΔE = 31.3 ± 0.5 kcal/mol
- C/C=N/C(Cl)=N\C: activation energy 105.6 ± 0.5 kcal/mol; ΔE = 17.0 ± 0.5 kcal/mol

CONOC(C)C
- C=CC.CONO: activation energy 65.4 ± 0.5 kcal/mol; ΔE = 19.6 ± 0.5 kcal/mol
- COC(C)C.N=O: activation energy 73.2 ± 0.5 kcal/mol; ΔE = 1.3 ± 2.1 kcal/mol

C=C(O)C=C=N
- C/C(O)=C\C#N: activation energy 38.7 ± 0.5 kcal/mol; ΔE = -29.1 ± 0.4 kcal/mol
- C#CN.C=C=O: activation energy 49.3 ± 0.4 kcal/mol; ΔE = 32.6 ± 0.4 kcal/mol
- CC(=O)C=C=N: activation energy 53.3 ± 0.4 kcal/mol; ΔE = -14.0 ± 0.4 kcal/mol
- C=C=N.C=C=O: activation energy 62.8 ± 0.4 kcal/mol; ΔE = 18.5 ± 0.4 kcal/mol
- C=C(O)C1C=N1: activation energy 62.9 ± 0.4 kcal/mol; ΔE = 19.0 ± 0.5 kcal/mol

CNSC(C)C(C)(C)F
- C=CC(C)(C)F.C[NH2+][S-]: activation energy 43.6 ± 0.6 kcal/mol; ΔE = 36.1 ± 0.6 kcal/mol
- C=C(C)C(C)SNC.F: activation energy 57.6 ± 0.6 kcal/mol; ΔE = 16.1 ± 0.6 kcal/mol
- CNSC(C)=C(C)C.F: activation energy 58.6 ± 0.6 kcal/mol; ΔE = 13.8 ± 0.7 kcal/mol

C/C=C(\O)C=C=NC
- CC(C)/C(O)=C\C#N: activation energy 48.7 ± 2.1 kcal/mol; ΔE = -32.8 ± 0.6 kcal/mol
- C/C=C(\[O-])CC#[N+]C: activation energy 57.4 ± 0.6 kcal/mol; ΔE = 32.3 ± 0.6 kcal/mol
- C=C/C(O)=C\[C]NC: activation energy 63.6 ± 0.6 kcal/mol; ΔE = 23.8 ± 0.6 kcal/mol
- C=C/C(O)=C/C=N/C: activation energy 79.3 ± 0.6 kcal/mol; ΔE = -19.3 ± 0.6 kcal/mol

C[S+]1O[BH-]1C[N+](=O)[O-]
- CS(=O)OBCN=O: activation energy 74.4 ± 2.2 kcal/mol; ΔE = -13.4 ± 0.6 kcal/mol

B/C=C(\C)CCl.C[C@]12O[C@@]1(C)S2
- CC(=O)/C(C)=[S+]\[BH2-]/C=C(\C)CCl: activation energy -2.8 ± 0.8 kcal/mol; ΔE = -62.4 ± 0.9 kcal/mol